Calculated reactions, lowest barriers found (electronic energies, gas phase; reactants and products apart)

# F[C@H]1COC[C@](F)([C@H](S)Br)C1
1. FC1COCC(F)([CH-][SH+]Br)C1; ΔE = 27.2 ± 0.8 kcal/mol   barrier 43.8 ± 2.1 kcal/mol
2. F[C@H]1COC[C@@](Br)([C@H](F)S)C1; ΔE = -1.5 ± 0.8 kcal/mol   barrier 59.4 ± 0.8 kcal/mol
3. F.F[C@H]1COC=C([C@H](S)Br)C1; ΔE = 9.2 ± 0.8 kcal/mol   barrier 62.1 ± 0.8 kcal/mol
4. F.FC1COC/C(=C(\S)Br)C1; ΔE = 14.4 ± 0.8 kcal/mol   barrier 62.4 ± 0.8 kcal/mol
5. F.F[C@@H]1C=C([C@H](S)Br)COC1; ΔE = 15.0 ± 0.8 kcal/mol   barrier 62.4 ± 0.8 kcal/mol
6. F.F[C@@]1([C@H](S)Br)CC=COC1; ΔE = 10.2 ± 0.8 kcal/mol   barrier 67.3 ± 0.8 kcal/mol
7. C=C(F)C[C@](F)(CO)[C@H](S)Br; ΔE = 11.5 ± 0.8 kcal/mol   barrier 91.0 ± 0.8 kcal/mol

---

# B[C@]12CC[C@@H]1[C@@H]2C
1. BC(=C)C(C)C=C; ΔE = -5.5 ± 0.5 kcal/mol   barrier 46.3 ± 2.1 kcal/mol

---

# CCc1cc(=O)[nH][nH]1
1. CCc1cc(O)n[nH]1; ΔE = -5.2 ± 0.6 kcal/mol   barrier 47.8 ± 0.6 kcal/mol
2. CCC1=N[NH2+]C([O-])=C1; ΔE = 19.2 ± 0.6 kcal/mol   barrier 53.4 ± 0.6 kcal/mol
3. CCC1=[NH+]N=C([O-])C1; ΔE = 17.4 ± 0.6 kcal/mol   barrier 64.8 ± 0.6 kcal/mol
4. CCC(=N)C1NC1=O; ΔE = 25.1 ± 0.6 kcal/mol   barrier 67.5 ± 2.1 kcal/mol
5. CCC(=N)/C=C1\NO1; ΔE = 68.5 ± 0.6 kcal/mol   barrier 73.1 ± 0.6 kcal/mol
6. CCC1=C=C(O)NN1; ΔE = 51.8 ± 0.6 kcal/mol   barrier 78.5 ± 0.6 kcal/mol
7. CCc1cc(O)[nH]n1; ΔE = -1.7 ± 0.6 kcal/mol   barrier 110.4 ± 0.6 kcal/mol

---

# CCN(O)CN.O=C1CCC1
1. CC[NH+]([O-])CN.OC1=CCC1; ΔE = 28.5 ± 0.8 kcal/mol   barrier 26.9 ± 0.8 kcal/mol

---

# CC1(C)C(O)CN1O
1. C=NO.CC(C)=CO; ΔE = 9.5 ± 0.6 kcal/mol   barrier 54.1 ± 2.1 kcal/mol
2. CC1(C)N=CC1O.O; ΔE = -19.2 ± 0.6 kcal/mol   barrier 62.7 ± 0.6 kcal/mol
3. CN(O)C(C)(C)C=O; ΔE = -7.4 ± 0.6 kcal/mol   barrier 80.5 ± 0.6 kcal/mol
4. CC(C)N(O)CC=O; ΔE = -6.4 ± 0.6 kcal/mol   barrier 82.5 ± 0.6 kcal/mol
5. CN1C[C@H](O)[C@@]1(C)O; ΔE = -30.5 ± 0.6 kcal/mol   barrier 87.8 ± 0.6 kcal/mol

---

# BOC1CCN1.Cl/C=N\Cl
1. ClCN(Cl)BOC1CCN1; ΔE = -49.4 ± 0.7 kcal/mol   barrier 24.3 ± 0.7 kcal/mol
2. ClBOC1CCN1.N=CCl; ΔE = -61.2 ± 0.7 kcal/mol   barrier 56.1 ± 2.1 kcal/mol